Computed reactions and their energies (electronic energies, gas phase; products apart; closed-shell steps only)

C/N=C(/C=C=C[SiH3])C(C)=O
1. CC(=O)c1cc([SiH3])cn1C; energy change -52.6 ± 0.7 kcal/mol
2. C#C/C=C(/C(C)=O)N(C)[SiH3]; energy change -11.6 ± 0.7 kcal/mol  ([1,5] shift of a group)
3. C=[NH+]/C(C=C=C[SiH3])=C(/C)[O-]; energy change 13.0 ± 0.7 kcal/mol  ([1,2] hydrogen shift)

C#CCC#COCC
1. C#CCC=C=O.C=C; energy change -11.7 ± 0.4 kcal/mol  (loss of ethylene)
2. C#CCC(=C=O)CC; energy change -38.4 ± 0.3 kcal/mol  ([1,3] shift of a group)
3. C#C/C=C/[C]OCC; energy change 11.3 ± 0.3 kcal/mol  ([1,2] hydrogen shift)

C/C=C/C[C@H](OCC)[C@H](C)N
1. C/C=C/CC(=O)C(C)N.CC; energy change -0.1 ± 0.8 kcal/mol  (loss of ethane)
2. C/C=C/CCOCC.CC=N; energy change 21.6 ± 0.8 kcal/mol